Calculated start, saddle point and product (electronic energies, gas phase; from a machine-learned potential, ±3 kJ/mol)

CN(C)COCOC[N+](=O)[O-] → CN(C)COCOCON=O ([1,2] shift of a group)

Reactant (Å):
C -1.1 -0.1 1.0
O -0.5 -0.5 -0.3
C -1.2 0.0 -1.4
O -0.3 -0.1 -2.5
C 0.9 0.4 -2.4
N -0.3 -0.5 2.1
C 0.9 0.2 2.2
C -0.2 -2.0 2.2
N 0.8 1.9 -2.7
O 1.9 2.5 -2.7
O -0.2 2.5 -3.0
H -1.3 1.0 1.0
H -2.1 -0.6 1.1
H -1.3 1.1 -1.2
H -2.1 -0.5 -1.6
H 1.4 0.4 -1.4
H 1.5 0.0 -3.2
H 1.6 -0.2 1.4
H 0.8 1.2 2.0
H 1.4 -0.0 3.1
H 0.4 -2.4 1.4
H 0.3 -2.2 3.2
H -1.2 -2.4 2.2

Transition state (Å), 214 kJ/mol above it:
C -1.1 -0.2 0.9
O -0.5 -0.6 -0.3
C -1.1 -0.2 -1.5
O -0.2 -0.3 -2.6
C 1.0 0.2 -2.4
N -0.3 -0.5 2.0
C 0.9 0.2 2.1
C -0.2 -1.9 2.2
N 0.5 2.3 -2.1
O 1.6 2.3 -2.6
O -0.2 3.3 -2.2
H -1.2 0.9 0.8
H -2.1 -0.6 0.9
H -1.4 0.9 -1.4
H -1.9 -0.8 -1.8
H 1.4 0.3 -1.4
H 1.6 0.1 -3.3
H 1.7 -0.1 1.4
H 0.8 1.3 2.0
H 1.4 0.0 3.1
H 0.5 -2.4 1.5
H 0.2 -2.1 3.2
H -1.2 -2.4 2.1

Product (Å), at -8 kJ/mol:
C -1.1 -0.2 0.7
O -0.3 -0.7 -0.4
C -0.9 -0.3 -1.6
O 0.1 -0.3 -2.6
C 1.1 0.6 -2.4
N -0.4 -0.5 1.9
C 0.9 0.2 2.0
C -0.3 -1.9 2.2
N 0.4 2.6 -1.4
O 0.6 2.0 -2.6
O 0.0 3.7 -1.5
H -1.2 0.8 0.6
H -2.1 -0.7 0.7
H -1.4 0.7 -1.5
H -1.7 -1.0 -2.0
H 1.5 0.5 -1.4
H 1.8 0.4 -3.2
H 1.6 -0.2 1.3
H 0.7 1.2 1.8
H 1.3 0.1 3.0
H 0.4 -2.4 1.5
H 0.1 -2.1 3.2
H -1.2 -2.4 2.1

Bond lengths, start to saddle to product (Å; atoms in order): C5–N9 1.53, 2.14, 2.33; C5–O10 2.32, 2.19, 1.43